Isomers, calculated energies in kcal/mol (gas phase, no zero-point energy; best shapes found; ±0.6 kcal/mol)

isomer,energy
C[C@H](N)C[C@H](C)C#N,0.0
C/C=C1/NCC(C)N1,11.7
CC=C=NCC(C)N,31.8